Calculated relative energies of isomers, kJ/mol (gas phase, no zero-point energy; best shapes found; from a machine-learned potential, ±2 kJ/mol)

C[C@H]1[SiH2]S[C@@](C)(O)[C@H]1C < CC(=O)[C@@H](C)[C@@H](C)[SiH2]S < CCC(C)/C(C)=[O+]\[SiH2][S-] < C=C(O)[C@@H](C)[C@@H](C)[SiH2]S
0, 11, 23, 67

---

CC(OCN)C(=O)F < C[C@@H]1OCN[C@@]1(O)F < C=N[C@@](O)(F)[C@H](C)O
0, 4, 34

---

C#COP(C)CC < C#COCP(C)C < C=C1OCP1(=C)C
0, 76, 83

---

C=C(CC#N)/C(F)=N/C < C=NC(F)C(=C)CC#N < C=NC(F)(C#N)C(=C)C < C#CCC(=N)/C(F)=N/C < C=NC1(F)C(=C)CC1=N < C=C1C=C2NCNC12F
0, 41, 64, 136, 142, 166

---

CC1([SiH3])CNCP1O < CC1(O)CNCP[SiH2]1 < CC1(O)CNCP1[SiH3] < C=PC(C)(O)CN[SiH3] < CC(=O)CNCP[SiH3]
0, 63, 69, 95, 96

---

CB(C)OC(C)N < CB(C)OCCN < C[BH-](C)/[O+]=C\CN < C[BH-](C)[O+]1CC1N < C[BH-](C)OCC=[NH2+]
0, 35, 234, 278, 288